Computed activation energies (gas phase, electronic energies; relative to the pair in contact)

Reactions of O=C=NCC1CC1.[Br-]
* BrCC1CC1.N#C[O-], barrier 34.9 ± 0.6 kcal/mol  (substitution at carbon)
* C=CCCBr.N#C[O-], barrier 80.8 ± 2.1 kcal/mol

---

Reactions of C#CCN=C=O.[NH4+]
* C#CCNC([NH3+])=O, barrier 22.7 ± 0.5 kcal/mol  (addition)
* C=C([NH3+])CN=C=O, barrier 47.0 ± 0.5 kcal/mol  (addition)
* [NH3+]/C=C/CN=C=O, barrier 56.3 ± 0.5 kcal/mol  (addition)

---

Reactions of O=C=NCOC(F)(F)F.[BH4-]
* CN=C=O.[BH3-]OC(F)(F)F, barrier 23.8 ± 0.7 kcal/mol
* [BH3-]C(N=C=O)OC(F)(F)F.[H][H], barrier 63.7 ± 0.7 kcal/mol
* BOCN=C=O.F[C-](F)F.[H][H], barrier 103.0 ± 2.1 kcal/mol  (loss of hydrogen)

---

Reactions of C=C[O-].CCCN=C=O
* C=CO/C([O-])=N\CCC, barrier 3.5 ± 0.6 kcal/mol  (addition)
* C=COCCC.N#C[O-], barrier 24.2 ± 0.6 kcal/mol  (substitution at carbon)
* C=CC.C=CO.N#C[O-], barrier 39.0 ± 0.6 kcal/mol  (loss of propene)